Computed reactions, easiest found (electronic energies, gas phase; reactants and products apart; closed-shell steps only; ±3 kJ/mol)

# OC(Cl)C(F)F

| product | barrier (kJ/mol) | reaction energy (kJ/mol) |
|---|---|---|
| Cl.O=CC(F)F | 194 | +63 |
| Cl.OC=C(F)F | 264 | +114 |
| O[C@@H](F)[C@H](F)Cl | 274 | +3 |
| F.O/C(Cl)=C/F | 326 | +105 |
| O=C(Cl)C(F)F.[H][H] | 395 | +107 |

# O=C(F)Cc1ccco1

| product | barrier (kJ/mol) | reaction energy (kJ/mol) |
|---|---|---|
| F.O=C=Cc1ccco1 | 256 | +120 |
| O=C/C=C\C=C/C(=O)F | 287 | +71 |
| O/C(F)=C\c1ccco1 | 334 | +65 |
| C=C1C=CC(C(=O)F)O1 | 346 | +65 |
| O=C(F)/C=C1\C=CCO1 | 360 | +25 |
| O=C(F)C=C=C/C=C\O | 363 | +146 |
| O=C(F)/C=C1/C=CCO1 | 375 | +38 |
| FCc1ccco1.[C-]#[O+] | 377 | +86 |

# Br.O=C(F)CCCO

| product | barrier (kJ/mol) | reaction energy (kJ/mol) |
|---|---|---|
| F.O=C(Br)CCCO | 108 | +8 |
| OCCCC(O)(F)Br | 129 | +1 |